Computed reactions and barriers (gas phase, electronic energies; products apart; machine-learned potential, ±0.8 kcal/mol)

F/C=C(\C[CH:2]([NH2:1])[F:3])OC1CC1>>F/C=C(\C[CH:2]=[NH:1])OC1CC1.[FH:3]
broken N1-H4, C2-F3; formed F3-H4
barrier 44 kcal/mol, ΔE = 17 kcal/mol

NC(F)C/C(=[CH:1]\F)[O:2][CH:3]1[CH2:4][CH2:5]1>>N[C@H](F)CC([C@H:1](F)[CH2:5][CH:3]=[CH2:4])=[O:2]
broken O2-C3, C4-C5; formed C1-C5
barrier 57 kcal/mol, ΔE = -30 kcal/mol

F[CH:2]([NH2:1])[CH2:3]/C(OC1CC1)=[CH:4]\F>>F[CH2:4]C(OC1CC1)=[CH2:3].F[CH:2]=[NH:1]
broken N1-H5, C2-C3; formed C4-H5
barrier 62 kcal/mol, ΔE = 18 kcal/mol

NC(F)C/C(=[CH:1]\F)[O:2][CH:3]1C[CH2:4]1>>C1[CH:3]=[CH:4]1.NC(F)CC([CH2:1]F)=[O:2]
broken O2-C3, C4-H5; formed C1-H5
barrier 62 kcal/mol, ΔE = 31 kcal/mol

NC(F)C/C(=[CH:1]\F)[O:2][CH:3]1CC1>>N[C@H](F)CC([C@@H:1](F)[CH:3]1CC1)=[O:2]
broken O2-C3; formed C1-C3
barrier 81 kcal/mol, ΔE = -25 kcal/mol

F/C=C(/OC1CC1)[CH2:3][CH:2](F)[NH2:1]>>F/C=C(/OC1CC1)[CH3:3].F[CH:2]=[NH:1]
broken N1-H4, C2-C3; formed C3-H4
barrier 105 kcal/mol, ΔE = 19 kcal/mol